Calculated reaction energies (gas phase, no zero-point energy; reactants and products apart; closed-shell steps only; from a machine-learned potential, ±0.7 kcal/mol)

C=C([BH:3][C@@:1]12CC(=S)[C@@H:2]1C2)[SH:4] → C=C1[BH-:3]2[C:1]3(CC(=S)[CH2:2]C3)[S+:4]12 (rearrangement): broken C1–C2, S4–H5; formed C1–S4, C2–H5, B3–S4; ΔE -25.1 kcal/mol

C[C:1](CC(CN)C[NH2:3])=[O:2] → C[C@@:1]1([OH:2])C[C@@H](CN)C[NH:3]1 (rearrangement): broken N3–H4; formed C1–N3, O2–H4; ΔE -1.9 kcal/mol

CC([CH2:1]C(CN)CN)=[O:2] → C/C(=[CH:1]/C(CN)CN)[OH:2] ([1,3] hydrogen shift): broken C1–H3; formed O2–H3; ΔE +8.6 kcal/mol

C[C:2](=O)[CH2:1]C(CN)C[NH2:3] → C[C:2](=O)[NH:3]CC(CN)[CH3:1] (rearrangement): broken C1–C2, N3–H4; formed C1–H4, C2–N3; ΔE -14.5 kcal/mol

CC(=O)C[CH:1](CN)[CH2:2][NH2:3] → CC(=O)C[CH2:1]CN.[CH2:2]=[NH:3] (fragmentation): broken C1–C2, N3–H4; formed C1–H4; ΔE +22.8 kcal/mol

COCC(Cc1c[cH:2]c(N)c[cH:3]1)[CH2:1]N → COC[C@@H]1CC2=C[CH2:2]C(N)=C[C@@H:3]2[C@H:1]1N (rearrangement): broken C1–H4; formed C1–C3, C2–H4; ΔE +15.0 kcal/mol

CN(C)[CH:4]=[CH2:3].OC[CH2:2]C=[CH2:1] → CN(C)[CH2:4][CH2:3][CH2:1]/C=[CH:2]\CO (addition): broken C2–H5; formed C1–C3, H5–C4; ΔE -18.4 kcal/mol

CN(C)[CH:4]=[CH2:3].OC[CH2:2]C=[CH2:1] → CN(C)[CH2:4][CH2:3][CH2:1]/C=[CH:2]/CO (addition): broken C2–H5; formed C1–C3, H5–C4; ΔE -18.2 kcal/mol

CN(C)[CH:4]=[CH2:3].OCC[CH:1]=[CH2:2] → CN(C)[C@@H:4]1[CH2:2][C@@H:1](CCO)[CH2:3]1 ([2+2] cycloaddition): formed C1–C3, C2–C4; ΔE -16.9 kcal/mol

C=CCC[OH:1].CN(C)[CH:3]=[CH2:2] → C=CCC[O:1][CH2:2][CH2:3]N(C)C (addition): broken O1–H4; formed O1–C2, H4–C3; ΔE -8.7 kcal/mol